Computed reactions, easiest found (electronic energies, gas phase; reactants and products apart; ±0.4 kcal/mol)

reactant: ClC/C=C\Br.F
product: Cl.FC/C=C\Br
reaction energy: 6.6 kcal/mol
barrier: 47.5 kcal/mol

reactant: ClC/C=C\Br.F
product: FC(CCl)CBr
reaction energy: -15.5 kcal/mol
barrier: 55.9 kcal/mol

reactant: ClC/C=C\Br.F
product: Br.F/C=C\CCl
reaction energy: 6.6 kcal/mol
barrier: 59.7 kcal/mol